Computed barriers for different R in [R]CCl with water (gas phase, electronic energies; reactants and products apart; closed-shell steps only; lowest routes found; ±1.6 kJ/mol)

R = trimethylsilyl: C[Si](C)(C)CCl.O → C[Si](C)(C)CO.Cl

| R | barrier (kJ/mol) | reaction energy (kJ/mol) |
|---|---|---|
| hydroxy | 176 | 3 |
| vinyl | 204 | 28 |
| trimethylsilyl | 235 | 47 |
| fluoromethyl | 247 | 21 |
| difluoromethyl | 274 | 18 |